Computed reactions and barriers (electronic energies, gas phase; relative to separate molecules; products in contact; from a machine-learned potential, ±2 kcal/mol)

C/C=[N:1]\[Cl:2].COS[CH2:3]C → CC=[NH:1].CO/[S+]=[CH:3]\C.[Cl-:2] (loss of chloride): broken N1-Cl2, C3-H4; formed N1-H4; activation energy 44 kcal/mol; reaction energy 41 kcal/mol